Calculated barriers (electronic energies, gas phase; relative to separate molecules; closed-shell steps only; from a machine-learned potential)

**C[C@@H](S)[C@H](Br)C(=O)PO**
1. C[C@@H](S)[C@H](Br)[C@H](O)P=O; activation energy 29.3 ± 0.6 kcal/mol
2. C[C@H]1S[C@@](O)(PO)[C@H]1Br; activation energy 45.4 ± 0.7 kcal/mol
3. C[C@@H](S)[C@@H](PO)C(=O)Br; activation energy 50.1 ± 0.7 kcal/mol
4. C[C@@H](S)[C@H](Br)/C(O)=P\O; activation energy 53.9 ± 0.7 kcal/mol
5. Br.CC(C=S)C(=O)PO; activation energy 61.0 ± 0.6 kcal/mol
6. C[C@H]1SC(=O)[C@H]1Br.OP; activation energy 66.4 ± 0.7 kcal/mol
7. CC(S)CBr.O=C=PO; activation energy 69.9 ± 0.6 kcal/mol
8. CC(S)/C(Br)=C(/O)PO; activation energy 71.3 ± 0.6 kcal/mol

---

**CCC(N)=C=CCF**
1. CCC(=N)/C=C/CF; activation energy 48.0 ± 0.6 kcal/mol
2. CCC(=N)/C=C\CF; activation energy 53.7 ± 0.6 kcal/mol
3. C=C.NC#CCCF; activation energy 59.9 ± 0.6 kcal/mol
4. CCC1=[C-]C(CF)[NH2+]1; activation energy 62.6 ± 0.6 kcal/mol
5. C=C=C=C(N)CC.F; activation energy 73.0 ± 0.6 kcal/mol

---

**CN/C(=N/N)C1CC1**
1. C/N=C(/NN)C1CC1; activation energy 46.2 ± 0.6 kcal/mol
2. CC/C=C(/N=N)NC; activation energy 58.5 ± 0.6 kcal/mol

---

**C/[O+]=C(\O)CS**
1. C[OH+]C(=O)CS; activation energy 54.0 ± 0.4 kcal/mol
2. C[OH+]C1(O)CS1; activation energy 56.5 ± 0.4 kcal/mol
3. C/[O+]=C\O.C=S; activation energy 70.4 ± 0.4 kcal/mol
4. COC(=O)[SH+]C; activation energy 73.8 ± 0.4 kcal/mol

---

**CSNC(=S)C(N)N(C)O**
1. CN=O.CSN/C(S)=C/N; activation energy 41.0 ± 0.7 kcal/mol
2. CSN[C@@]1(S)ON(C)[C@@H]1N; activation energy 43.5 ± 0.7 kcal/mol
3. C=S.CN(O)C(N)C(=N)S; activation energy 46.1 ± 0.7 kcal/mol
4. CNO.CSNC(=S)C=N; activation energy 46.2 ± 0.7 kcal/mol
5. C=NC(N)C(=S)NSC.O; activation energy 62.0 ± 0.7 kcal/mol

---

**COC[C@@]1(C)CC[C@H]1NCl**
1. COC[C@@]1(C)CC[C@@H](Cl)N1; activation energy 50.4 ± 0.7 kcal/mol
2. CO/C=C(\C)CCC=N.Cl; activation energy 51.6 ± 2.1 kcal/mol
3. COCC1(C)CCC1=N.Cl; activation energy 56.2 ± 2.1 kcal/mol
4. COCC(C)CC/C=N/Cl; activation energy 83.3 ± 0.7 kcal/mol
5. CCC(C)(/C=N/Cl)COC; activation energy 87.8 ± 0.7 kcal/mol

---

**CCN(N)/C(N)=C(\O)ON**
1. CCN(N)C(N)=C=O.NO; activation energy 48.1 ± 0.7 kcal/mol
2. C=C.NN/C(N)=C(\O)ON; activation energy 81.8 ± 0.7 kcal/mol

---

**C/N=C1/C(=O)OC1N=O**
1. C/N=C1/C(=O)OC=[N+]1[O-]; activation energy 30.7 ± 0.6 kcal/mol
2. O=c1ocno1.[C-]#[N+]C; activation energy 32.0 ± 0.7 kcal/mol

---

**FCC1=C(S)C1.NC(=O)C(=O)O**
1. N[C@@](O)(C(=O)O)[C@]1(CF)CC1=S; activation energy 23.3 ± 0.8 kcal/mol
2. NC(=O)C(O)(O)C1(CF)CC1=S; activation energy 29.8 ± 0.8 kcal/mol
3. O=C(O)C(=O)N[C@@]1(S)C[C@@H]1CF; activation energy 50.3 ± 0.8 kcal/mol

---

**C=C1NC1(O)F.C=CP**
1. C=C[PH3]NC(=C)C(=O)F; activation energy 15.9 ± 0.6 kcal/mol
2. OC1(F)N=C1CCCP; activation energy 23.8 ± 0.6 kcal/mol
3. C[C@@H](P)CC1=N[C@@]1(O)F; activation energy 25.6 ± 0.6 kcal/mol

---

**CCCC(C)/C=C/C(C)C**
1. C/C=C/CC(C)C.C=CC; activation energy 59.2 ± 0.4 kcal/mol
2. CC(C)CC1[C@@H](C)C[C@@H]1C; activation energy 98.7 ± 0.4 kcal/mol

---

**C=C(F)SC1=CONC1**
1. C=C(F)SC1(C=O)CN1; activation energy 30.5 ± 2.1 kcal/mol
2. C#CSC1=CONC1.F; activation energy 71.5 ± 0.6 kcal/mol
3. FC(=S)CC1=CONC1; activation energy 82.8 ± 2.1 kcal/mol